Calculated start, saddle point and product (electronic energies, gas phase; machine-learned potential, ±0.7 kcal/mol)

C=C(Cl)C(N)(Cl)C(=C)CF → C=C(Cl)C(=N)C(=C)CF.Cl (loss of hydrogen chloride)

Reactant (Å):
C -0.897 -1.763 -1.005
C 0.356 -1.436 -0.710
Cl 1.668 -2.295 -1.455
C 0.776 -0.358 0.268
N 1.820 0.436 -0.286
Cl 1.354 -1.277 1.765
C -0.387 0.545 0.623
C -1.112 0.463 1.735
C -0.690 1.566 -0.443
F -1.932 2.136 -0.227
H -1.111 -2.555 -1.704
H -1.716 -1.241 -0.536
H 2.589 -0.139 -0.599
H 2.159 1.100 0.395
H -0.891 -0.268 2.496
H -1.942 1.136 1.882
H 0.047 2.367 -0.439
H -0.693 1.109 -1.432

Transition state (Å), 23.9 kcal/mol above it:
C -0.803 -1.762 -1.143
C 0.435 -1.317 -0.908
Cl 1.818 -2.119 -1.540
C 0.675 -0.145 -0.072
N 1.877 0.170 0.268
Cl 1.478 -1.790 2.248
C -0.440 0.728 0.358
C -0.864 0.667 1.620
C -1.007 1.639 -0.697
F -2.099 2.311 -0.205
H -0.969 -2.651 -1.732
H -1.648 -1.258 -0.701
H 2.600 -0.541 0.199
H 2.006 0.879 0.975
H -0.400 -0.037 2.304
H -1.683 1.295 1.937
H -0.265 2.382 -1.001
H -1.316 1.079 -1.579

Product (Å), at 6.2 kcal/mol:
C -1.107 -1.632 -1.204
C 0.127 -1.358 -0.771
Cl 1.465 -2.327 -1.254
C 0.421 -0.257 0.173
N 1.543 -0.228 0.783
Cl 4.267 -1.838 1.155
C -0.627 0.788 0.367
C -1.255 0.923 1.535
C -0.871 1.697 -0.802
F -1.892 2.582 -0.528
H -1.293 -2.463 -1.866
H -1.941 -1.031 -0.873
H 3.120 -1.273 0.901
H 1.591 0.584 1.397
H -1.049 0.248 2.353
H -1.986 1.705 1.679
H 0.027 2.277 -1.021
H -1.142 1.130 -1.692

Bond lengths, start to saddle to product (Å; atoms in order): C4-Cl6 1.85, 2.96, 4.27; N5-H13 1.01, 1.02, 1.90; Cl6-H13 2.90, 2.65, 1.30


CCC1(C)C=C(S)SC1 → CCC(C)(C=C=S)CS

Reactant (Å):
C -2.488 -0.379 0.313
C -1.378 0.223 -0.540
C 0.043 -0.164 -0.116
C 0.297 -1.664 -0.301
C 1.069 0.598 -0.921
C 2.157 0.974 -0.239
S 3.618 1.633 -0.937
S 2.101 0.588 1.479
C 0.316 0.256 1.340
H -3.462 -0.057 -0.050
H -2.472 -1.468 0.288
H -2.404 -0.065 1.353
H -1.454 1.313 -0.516
H -1.514 -0.076 -1.582
H -0.405 -2.263 0.277
H 0.195 -1.936 -1.352
H 1.307 -1.914 0.021
H 0.959 0.759 -1.986
H 3.866 2.511 0.043
H 0.044 -0.515 2.058
H -0.218 1.176 1.579

Transition state (Å), 48.4 kcal/mol above it:
C -2.419 -0.252 0.316
C -1.309 0.200 -0.624
C 0.111 -0.202 -0.199
C 0.267 -1.724 -0.157
C 1.121 0.436 -1.136
C 2.260 0.868 -0.578
S 3.617 1.900 -0.809
S 2.242 0.522 1.176
C 0.430 0.415 1.198
H -3.383 0.107 -0.039
H -2.478 -1.338 0.381
H -2.278 0.138 1.324
H -1.335 1.287 -0.725
H -1.485 -0.209 -1.621
H -0.428 -2.182 0.547
H 0.081 -2.143 -1.146
H 1.281 -1.998 0.134
H 0.883 0.610 -2.176
H 2.878 1.874 1.037
H 0.099 -0.197 2.033
H 0.021 1.421 1.275

Product (Å), at 21.5 kcal/mol:
C -2.251 -0.864 0.125
C -1.298 0.103 -0.567
C 0.159 0.092 -0.059
C 0.771 -1.298 -0.191
C 0.915 1.105 -0.900
C 2.055 0.872 -1.507
S 3.407 0.572 -2.221
S 1.799 0.652 2.199
C 0.174 0.572 1.403
H -3.252 -0.760 -0.290
H -1.943 -1.899 -0.014
H -2.322 -0.675 1.195
H -1.681 1.123 -0.466
H -1.275 -0.114 -1.637
H 0.268 -2.000 0.473
H 0.673 -1.658 -1.215
H 1.825 -1.290 0.076
H 0.490 2.098 -1.003
H 2.362 1.479 1.310
H -0.391 -0.124 2.023
H -0.310 1.546 1.474

Bond lengths, start to saddle to product (Å; atoms in order): C6-S8 1.76, 1.79, 3.72; S7-H19 1.34, 1.99, 3.79; S8-H19 2.98, 1.50, 1.34